Calculated start, saddle point and product (gas phase, electronic energies; machine-learned potential, ±3 kJ/mol)

CC(C)NC(O)O → CC(C)N.O=CO (loss of formic acid)

Start (Å)
C -0.270 -1.300 1.653
C 0.321 -0.547 0.473
C 1.539 0.264 0.906
N -0.730 0.271 -0.136
C -0.454 0.714 -1.467
O -1.296 1.817 -1.670
O -0.696 -0.308 -2.385
H -0.645 -0.596 2.398
H 0.485 -1.924 2.132
H -1.098 -1.929 1.333
H 0.622 -1.268 -0.289
H 1.961 0.835 0.079
H 1.260 0.966 1.695
H 2.321 -0.387 1.297
H -0.951 1.073 0.441
H 0.591 0.995 -1.646
H -1.232 2.049 -2.599
H -1.530 -0.705 -2.111

Saddle point (Å), 143 kJ/mol above the start
C -0.306 -1.461 1.445
C 0.374 -0.560 0.429
C 1.355 0.397 1.085
N -0.648 0.175 -0.330
C -0.241 0.731 -1.712
O -0.683 2.054 -1.816
O -0.923 -0.156 -2.447
H -0.870 -0.866 2.166
H 0.435 -2.037 1.994
H -0.991 -2.150 0.957
H 0.892 -1.176 -0.308
H 1.820 1.055 0.353
H 0.844 1.015 1.824
H 2.141 -0.158 1.595
H -1.114 0.881 0.233
H 0.851 0.727 -1.799
H -1.459 1.988 -2.384
H -1.277 -0.444 -1.181

Product (Å), -12 kJ/mol from the start
C 0.007 -1.903 1.203
C 0.609 -0.599 0.688
C 1.593 -0.018 1.688
N -0.395 0.419 0.372
C -1.052 1.562 -2.503
O -1.062 2.453 -3.501
O -1.662 0.526 -2.517
H -0.512 -1.731 2.148
H 0.779 -2.654 1.372
H -0.710 -2.306 0.489
H 1.141 -0.811 -0.242
H 2.060 0.881 1.291
H 1.074 0.249 2.611
H 2.370 -0.738 1.940
H -0.907 0.652 1.216
H -0.423 1.893 -1.675
H -1.638 2.097 -4.190
H -1.073 0.047 -0.285

Changing bonds at start, saddle and product (Å; atoms numbered as listed): N4–C5 1.43, 1.54, 3.16; O7–H18 0.96, 1.35, 2.36; N4–H18 2.34, 1.23, 1.01


CN[C@H](O)[C@](C)(N)C(=N)S → CN[C@H](O)[C@](C)(N)C(N)=S ([1,3] hydrogen shift)

Start (Å)
C 2.685 -0.970 -0.698
N 1.559 -0.071 -0.467
C 0.301 -0.759 -0.369
O -0.100 -1.410 -1.561
C -0.799 0.226 0.077
C -2.139 -0.487 0.220
N -0.923 1.209 -0.998
C -0.432 0.809 1.447
N -0.143 0.149 2.493
S -0.519 2.575 1.538
H 2.565 -1.591 -1.589
H 2.796 -1.623 0.166
H 3.596 -0.383 -0.792
H 1.507 0.595 -1.228
H 0.413 -1.551 0.372
H -0.439 -0.707 -2.129
H -2.068 -1.300 0.940
H -2.895 0.215 0.576
H -2.449 -0.898 -0.737
H -1.817 1.680 -0.959
H -0.205 1.921 -0.936
H -0.139 -0.851 2.299
H -0.178 2.596 2.833

Saddle point (Å), 110 kJ/mol above the start
C 2.669 -0.970 -0.681
N 1.549 -0.063 -0.456
C 0.286 -0.739 -0.360
O -0.102 -1.427 -1.531
C -0.815 0.273 0.024
C -2.146 -0.443 0.236
N -0.951 1.190 -1.108
C -0.442 0.963 1.317
N -0.107 0.389 2.435
S -0.461 2.658 1.599
H 2.547 -1.597 -1.567
H 2.777 -1.619 0.188
H 3.584 -0.389 -0.778
H 1.504 0.610 -1.211
H 0.375 -1.504 0.414
H -0.421 -0.739 -2.130
H -2.050 -1.223 0.990
H -2.902 0.267 0.571
H -2.466 -0.902 -0.696
H -1.878 1.595 -1.113
H -0.309 1.967 -1.008
H -0.020 -0.622 2.494
H -0.048 1.699 2.870

Product (Å), -57 kJ/mol from the start
C 2.674 -0.921 -0.668
N 1.561 -0.032 -0.361
C 0.291 -0.699 -0.330
O -0.059 -1.366 -1.523
C -0.828 0.321 0.016
C -2.132 -0.420 0.309
N -1.009 1.142 -1.176
C -0.425 1.139 1.250
N -0.162 0.408 2.342
S -0.378 2.784 1.274
H 2.546 -1.470 -1.604
H 2.783 -1.644 0.141
H 3.590 -0.338 -0.718
H 1.524 0.723 -1.035
H 0.347 -1.486 0.428
H -0.373 -0.658 -2.104
H -2.015 -1.132 1.124
H -2.908 0.294 0.586
H -2.440 -0.968 -0.580
H -1.988 1.373 -1.287
H -0.542 2.033 -1.035
H -0.060 -0.589 2.289
H 0.177 0.882 3.160

Bond lengths, start to saddle to product (Å; atoms in order): S10–H23 1.34, 1.65, 2.74; N9–H23 2.47, 1.38, 1.00